Calculated reactions (gas phase, electronic energies; relative to separate molecules; from a machine-learned potential)

Reactant: C/C(C#CF)=C/C(O)O
Product: C/C(C#CF)=C/C=O.O
Barrier: 47.6 ± 0.6 kcal/mol

Reactant: C/C(C#CF)=C/C(O)O
Product: CC1=C=C(F)OC(O)C1
Barrier: 61.0 ± 0.6 kcal/mol

Reactant: C/N=C(/C(C)=O)C(O)(Cl)C=O
Product: C/N=C(/C(C)=O)C(=O)C=O.Cl
Barrier: 38.8 ± 0.8 kcal/mol

Reactant: C/N=C(/C(C)=O)C(O)(Cl)C=O
Product: C=C([O-])/C(=[NH+]/C)C(O)(Cl)C=O
Barrier: 44.2 ± 0.8 kcal/mol

Reactant: C/N=C(/C(C)=O)C(O)(Cl)C=O
Product: C=N[C@]1(C(C)=O)[C@H](O)[C@@]1(O)Cl
Barrier: 50.7 ± 0.8 kcal/mol

Reactant: C/N=C(/C(C)=O)C(O)(Cl)C=O
Product: C=C1O[C@H](O)[C@@](O)(Cl)/C1=N\C
Barrier: 52.7 ± 0.8 kcal/mol

Reactant: C/N=C(/C(C)=O)C(O)(Cl)C=O
Product: C/N=C(/C(C)=O)C(=O)Cl.[C-]#[O+].[H][H]
Barrier: 63.6 ± 0.8 kcal/mol

Reactant: C/N=C(/C(C)=O)C(O)(Cl)C=O
Product: C=N/C(=C(\C)O)C(O)(Cl)C=O
Barrier: 94.4 ± 0.8 kcal/mol

Reactant: C[C@H](CO)[C@@](N)(O)Cl
Product: CC(CO)C(N)=O.Cl
Barrier: 5.5 ± 0.6 kcal/mol

Reactant: C[C@H](CO)[C@@](N)(O)Cl
Product: CC(CO)C(=N)Cl.O
Barrier: 61.3 ± 0.6 kcal/mol

Reactant: C[C@H](CO)[C@@](N)(O)Cl
Product: C[C@@](Cl)(CO)[C@H](N)O
Barrier: 63.6 ± 0.6 kcal/mol

Reactant: C[C@H](CO)[C@@](N)(O)Cl
Product: C/C(CO)=C(/N)Cl.O
Barrier: 70.8 ± 0.6 kcal/mol

Reactant: N=CC1NOC=CC1=N
Product: N=C=CC=O.N=CC=N
Barrier: 39.6 ± 0.6 kcal/mol

Reactant: N=CC1NOC=CC1=N
Product: N=C1C[C@H]2N=C[C@@H]1NO2
Barrier: 82.4 ± 2.1 kcal/mol

Reactant: N=c1cnsnc1.SB1CC1
Product: N=C1C=NSNC1SB1CC1
Barrier: 36.8 ± 2.2 kcal/mol

Reactant: FC1=C(OC#CCl)O[C@H]2O[C@@H]12
Product: O=C/C=C(/F)C(=O)OC#CCl
Barrier: 11.0 ± 0.8 kcal/mol

Reactant: C#CCC1CN1.NC(=O)CCS
Product: C=C(CC1CN1)OC(=N)CCS
Barrier: 36.5 ± 0.8 kcal/mol

Reactant: CC1CCP(C)SC1(N)N
Product: C[C@H]1CCP(C)[NH2+][C@]1(N)[S-]
Barrier: 50.6 ± 0.7 kcal/mol

Reactant: CC1CCP(C)SC1(N)N
Product: CC(CCP(C)S)C(=N)N
Barrier: 53.3 ± 0.7 kcal/mol

Reactant: CC1CCP(C)SC1(N)N
Product: CC1CCP(C)SC1=N.N
Barrier: 55.3 ± 0.7 kcal/mol

Reactant: CC1CCP(C)SC1(N)N
Product: C=PCCC(C)C(N)(N)S
Barrier: 72.2 ± 0.7 kcal/mol

Reactant: CC1CCP(C)SC1(N)N
Product: CC1=C(N)SP(C)CC1.N
Barrier: 77.2 ± 0.7 kcal/mol

Reactant: CC1CCP(C)SC1(N)N
Product: CCCCP(C)SC(=N)N
Barrier: 92.6 ± 0.7 kcal/mol

Reactant: C=C=NC1(CO)CN1
Product: CC1=NC2(CN2)CO1
Barrier: 51.6 ± 0.6 kcal/mol

Reactant: C=C=NC1(CO)CN1
Product: N#CCCC(=N)CO
Barrier: 55.5 ± 0.6 kcal/mol

Reactant: C=C=NC1(CO)CN1
Product: CC#N.OCC1=CN1
Barrier: 59.0 ± 0.6 kcal/mol

Reactant: C=C=NC1(CO)CN1
Product: C=C1NC2(CN2)CO1
Barrier: 62.4 ± 0.6 kcal/mol

Reactant: C=C=NC1(CO)CN1
Product: C=C=N/C(CO)=N/C
Barrier: 66.8 ± 0.6 kcal/mol

Reactant: C=C=NC1(CO)CN1
Product: C=C=N.OCC1=NC1
Barrier: 71.4 ± 0.6 kcal/mol

Reactant: CSC(=O)SC(C)O
Product: CC=O.CSC(O)=S
Barrier: 22.2 ± 0.6 kcal/mol

Reactant: CSC(=O)SC(C)O
Product: C=CO.CSC(O)=S
Barrier: 50.2 ± 0.6 kcal/mol

Reactant: CSC(=O)SC(C)O
Product: COC(=S)SC(C)O
Barrier: 66.7 ± 0.6 kcal/mol

Reactant: COC(=S)CO.NOCCl
Product: COC(S)(CO)NOCCl
Barrier: 30.9 ± 0.7 kcal/mol

Reactant: C=C(CC)OCC(N)O
Product: C=C(CC)OCC=O.N
Barrier: 42.1 ± 0.6 kcal/mol

Reactant: C=C(CC)OCC(N)O
Product: C=C(CC)OCC=N.O
Barrier: 63.6 ± 0.6 kcal/mol

Reactant: C=C(CC)OCC(N)O
Product: CC[C@]1(C)N[C@H](O)CO1
Barrier: 64.3 ± 0.6 kcal/mol

Reactant: C=C(CC)OCC(N)O
Product: C=C(CC)O/C=C/N.O
Barrier: 66.7 ± 0.6 kcal/mol

Reactant: C=C(CC)OCC(N)O
Product: C=C(N)O.C=C(O)CC
Barrier: 83.7 ± 0.6 kcal/mol